Calculated reactions (electronic energies, gas phase; products apart; closed-shell steps only; from a machine-learned potential, ±0.018 eV)

O=[S:2](O)([CH2:1][CH3:4])=[O:3]>>O=[S:2](O)[OH:3].[CH2:1]=[CH2:4]
broken C1-S2, C4-H5; formed O3-H5
ΔE 1.35 eV; barrier 2.76 eV

C[CH2:1][S:2](=O)(=O)[OH:3]>>C[CH3:1].O=[S:2](=O)=[O:3]
broken C1-S2, O3-H4; formed C1-H4
ΔE 1.17 eV; barrier 3.10 eV

C[CH2:1]S(=O)(O)=[O:2]>>C[CH:1]=S(=O)(O)[OH:2]
broken C1-H3; formed O2-H3
ΔE 2.24 eV; barrier 3.18 eV